Computed reactions, easiest found (electronic energies, gas phase; relative to the pair in contact; products in contact; from a machine-learned potential, ±0.02 eV)

# COC(=O)CBr.[OH-]
→ O.[CH2-]OC(=O)CBr: barrier 0.31 eV, energy change +0.28 eV  (hydrogen transfer between molecules)